Lowest calculated barriers found (gas phase, electronic energies; products apart; closed-shell steps only; machine-learned potential)

product, reaction energy, barrier (kcal/mol)

Start: N=N[C@@]1(N)OC2=CC[C@]1(Br)O2
N=N[C@@]1(N)[C@H]2C[C@]1(Br)OC2=O	-67.7 ± 0.8	6.4 ± 0.8
N#N.[NH3+][C-]1OC2=CCC1(Br)O2	0.8 ± 0.8	26.1 ± 0.8


Start: O=C(O)C(=O)CS
O=C1CSC1(O)O	18.3 ± 0.5	38.0 ± 0.5
O=C1CS1.O=CO	25.2 ± 0.5	62.9 ± 0.5
O=C(O)/C(O)=C/S	-2.0 ± 0.5	73.5 ± 0.5
O=C=O.O=CCS	-6.3 ± 0.5	78.5 ± 0.5
C=S.O=CC(=O)O	32.6 ± 0.5	117.3 ± 0.5


Start: CC1=NC2=C[C@@H]2[C@H](F)C1=O
CC(=C=O)N=C=C/C=C\F	-12.2 ± 0.7	35.0 ± 0.8
CC1=C2O[C@H]3C(=N1)[C@H]3[C@@H]2F	41.6 ± 2.1	49.4 ± 0.7
C[C@@H]1N=C2C=C2[C@H](F)C1=O	11.7 ± 0.7	60.5 ± 0.9
C=C1N=C=CCC(F)C1=O	-18.7 ± 0.7	70.7 ± 0.8
C[C@H]1N=C=C=C[C@H](F)C1=O	5.6 ± 0.7	76.5 ± 0.8


Start: OC1CC(=C=C=C=S)O1
O=CCC(=O)C=C=C=S	-29.1 ± 0.6	39.9 ± 2.1


Start: CC(=O)C1(C)COC(C)=C1C
C=C1[C@]2(C)CO[C@@]1(C)[C@]2(C)O	31.9 ± 0.5	61.7 ± 0.5
CC(=O)C/C(C)=C(/C)C(C)=O	0.1 ± 0.5	62.8 ± 2.0
C=C(O)C1(C)COC(C)=C1C	11.4 ± 0.4	69.9 ± 0.4
C=C1[C@@]2(C)OC[C@]1(C)[C@H](C)O2	11.4 ± 0.5	73.0 ± 0.5
C=C=O.CC1=C(C)C(C)OC1	32.1 ± 0.5	77.6 ± 2.1
C/C=C(\C)C(C)(C=O)C(C)=O	8.9 ± 0.5	103.3 ± 2.1


Start: CS[C@@]1(Cl)C[C@@H]1CBr
CSC1=CC1CBr.Cl	36.7 ± 0.6	48.9 ± 0.6
CS[C@]1(Cl)C[C@@H](Br)C1	-6.2 ± 0.6	54.7 ± 2.1
CS/C(=C/CBr)CCl	-6.5 ± 0.6	56.4 ± 2.1
Br.C=C1CC1(Cl)SC	31.8 ± 0.6	68.6 ± 0.6
CSC(C)(Cl)/C=C/Br	-6.6 ± 0.6	73.5 ± 2.1
CCC(CBr)C(=S)Cl	-13.0 ± 0.6	83.8 ± 2.1
CS.ClC1=CC1CBr	49.7 ± 0.6	85.1 ± 0.6


Start: CS[C@@H](O)/C=C/[C@@H](S)C(C)=O
CC(=O)C(S)/C=C/C=O.CS	11.7 ± 0.8	48.3 ± 0.8
C=C=O.CSC(O)C/C=C/S	27.7 ± 0.8	69.0 ± 0.8
CSC=C=CC(S)C(C)=O.O	25.9 ± 0.8	76.6 ± 0.8
CC=O.CSC(O)/C=C/C=S	23.2 ± 0.8	78.4 ± 0.8
C=CC(S)C(C)=O.CSC=O	8.8 ± 0.8	84.8 ± 0.8


Start: C[C@@H](C#CN)[C@@H](C)CF
C/C=C/F.CC=C=CN	22.4 ± 0.6	61.5 ± 0.6
C[C@@H](C=C=N)[C@@H](C)CF	-10.7 ± 0.6	74.7 ± 0.6